Computed barriers for different R in [R]NC(C)=O with hydrogen fluoride (addition) (gas phase, electronic energies; relative to separate molecules; lowest routes found)

R = methylthio: CSNC(C)=O.F → CSNC(C)(O)F

R,barrier / kJ/mol,reaction energy / kJ/mol
hydroxymethyl,84 ± 2,14 ± 2
dimethylamino,106 ± 2,-12 ± 2
H,108 ± 1,5 ± 1
aminomethyl,109 ± 2,22 ± 2
methylthio,110 ± 2,-5 ± 2
4-chlorophenyl,111 ± 4,8 ± 4
mercapto,115 ± 2,-7 ± 2
2-furyl,120 ± 3,9 ± 3
trifluoromethyl,129 ± 3,-2 ± 3
fluoro,134 ± 2,-21 ± 2
cyano,147 ± 2,0 ± 2